Lowest calculated barriers found (gas phase, electronic energies; relative to separate molecules; products apart, ions in contact; closed-shell steps only)

reaction, reaction energy, barrier (kcal/mol)
CC(=O)/C=C/c1ccc(C)cc1.F -> CC(=O)C(F)Cc1ccc(C)cc1 | -7.3 ± 0.9 | 54.7 ± 0.9
C=CC(=O)COC.C=P(C)(C)C -> COCC(=O)C1CP(C)(C)(C)C1 | -11.6 ± 0.8 | 24.3 ± 0.9
C=CC(=O)COC.C=P(C)(C)C -> COCC1=CCP(C)(C)(C)CO1 | 1.9 ± 0.9 | 44.9 ± 0.8
C=CC(C)=O.C=[N+](C)[O-] -> CC(=O)C1CON(C)C1 | -28.9 ± 0.7 | 9.5 ± 0.6
C=CC(C)=O.C=[N+](C)[O-] -> C=CC1(C)OCN(C)O1 | -14.8 ± 0.7 | 10.7 ± 0.6
C=CC(C)=O.C=[N+](C)[O-] -> C=CC(=C)OCN(C)O | -3.0 ± 0.6 | 30.9 ± 0.6
O=C(O)C/C=C/C(=O)Cc1ccncc1 -> O=C(Cc1ccncc1)[C@@H]1C=C[C@H](O)O1 | 19.1 ± 1.1 | 83.8 ± 2.3
Cc1ccc(CC(O)C#N)cc1 -> Cc1ccc(CC=O)cc1.[C-]#[NH+] | 33.8 ± 0.8 | 63.1 ± 0.8
Cc1ccc(CC(O)C#N)cc1 -> Cc1ccc(C)cc1.N#CC=O | 23.2 ± 0.8 | 95.4 ± 0.8
NNC(N)=S.O=C=NSC=O -> NC(=S)[NH+]1NC1O.O=C=N[S-] | 40.2 ± 0.8 | 75.6 ± 0.8
NNC(N)=S.O=C=NSC=O -> N=C([S-])NN.O=C/N=[S+]/C=O | 66.3 ± 2.1 | 75.7 ± 2.3